Calculated reactions, lowest barriers found (gas phase, electronic energies; reactants and products apart; closed-shell steps only)

Reactant: CC1N=C1/N=C1\CN1Cl
Product: CC1C2=N/C(=N\Cl)CN21
Barrier: 21 ± 1 kcal/mol
Reaction energy: -26 ± 1 kcal/mol

* * *

Reactant: CC(CN)C1(O)CSC1
Product: C=C(O)C(C)CN.C=S
Barrier: 63 ± 2 kcal/mol
Reaction energy: +27 ± 1 kcal/mol

Reactant: CC(CN)C1(O)CSC1
Product: [CH2-][SH+]CC(=O)C(C)CN
Barrier: 64 ± 1 kcal/mol
Reaction energy: +48 ± 1 kcal/mol

Reactant: CC(CN)C1(O)CSC1
Product: C=C(C)C1(O)CSC1.N
Barrier: 71 ± 1 kcal/mol
Reaction energy: +14 ± 1 kcal/mol

Reactant: CC(CN)C1(O)CSC1
Product: CC(CN)=C1CSC1.O
Barrier: 74 ± 1 kcal/mol
Reaction energy: +14 ± 1 kcal/mol

Reactant: CC(CN)C1(O)CSC1
Product: CC(CN)C1=CSC1.O
Barrier: 74 ± 1 kcal/mol
Reaction energy: +16 ± 1 kcal/mol

Reactant: CC(CN)C1(O)CSC1
Product: CSCC(=O)C(C)CN
Barrier: 78 ± 1 kcal/mol
Reaction energy: -10 ± 1 kcal/mol

Reactant: CC(CN)C1(O)CSC1
Product: CCCN.O=C1CSC1
Barrier: 92 ± 1 kcal/mol
Reaction energy: +12 ± 1 kcal/mol

* * *

Reactant: BrC1=C2SC12.O=CN1CO1
Product: C=NC=O.O=C1SC=C1Br
Barrier: 4 ± 1 kcal/mol
Reaction energy: -116 ± 1 kcal/mol

Reactant: BrC1=C2SC12.O=CN1CO1
Product: O[C@H](N1CO1)[C@@]12SC1=C2Br
Barrier: 10 ± 1 kcal/mol
Reaction energy: -15 ± 1 kcal/mol

Reactant: BrC1=C2SC12.O=CN1CO1
Product: O=CN1CC2(O1)SC=C2Br
Barrier: 24 ± 1 kcal/mol
Reaction energy: -87 ± 1 kcal/mol

* * *

Reactant: C=C=C(COC)OC#N
Product: COCC#CCN=C=O
Barrier: 21 ± 1 kcal/mol
Reaction energy: -25 ± 1 kcal/mol

Reactant: C=C=C(COC)OC#N
Product: C=CC(=C)OC#N.C=O
Barrier: 46 ± 1 kcal/mol
Reaction energy: -10 ± 1 kcal/mol

Reactant: C=C=C(COC)OC#N
Product: C#CC(=C)OC#N.CO
Barrier: 68 ± 1 kcal/mol
Reaction energy: +14 ± 1 kcal/mol